Lowest calculated barriers found (gas phase, no zero-point energy; products apart; ±0.5 kcal/mol)

{"reactant": "N#CCCC=S", "reactions_kcal_mol": [{"product": "C=C=NSC=C", "barrier": 48, "reaction_energy": 36, "type": "[3,3] sigmatropic shift"}, {"product": "N#CC/C=C/S", "barrier": 58, "reaction_energy": 0}]}

---

{"reactant": "CC(=O)CC(C)=S", "reactions_kcal_mol": [{"product": "C=C1CC(C)(O)S1", "barrier": 44, "reaction_energy": 11}, {"product": "CC(=O)/C=C(\\C)S", "barrier": 52, "reaction_energy": 1, "type": "[1,3] hydrogen shift"}, {"product": "C=C(C)S.C=C=O", "barrier": 55, "reaction_energy": 32, "type": "loss of ketene"}, {"product": "CC1=CC(C)(O)S1", "barrier": 57, "reaction_energy": 12}, {"product": "C=C1CC(C)(S)O1", "barrier": 59, "reaction_energy": 22}, {"product": "C=C(S)CC(C)=O", "barrier": 61, "reaction_energy": 4, "type": "[1,3] hydrogen shift"}, {"product": "CC(=S)/C=C(/C)O", "barrier": 62, "reaction_energy": -5, "type": "[1,3] hydrogen shift"}]}